Computed barriers for different R in [R]NC(=S)N[Si](C)(C)C ([1,3] hydrogen shift) (gas phase, electronic energies; lowest routes found; machine-learned potential, ±3 kJ/mol)

R = fluoro: C[Si](C)(C)NC(=S)NF → C[Si](C)(C)N/C(S)=N\F

R,barrier relative to R = H / kJ/mol,reaction energy / kJ/mol
fluoro,-33,22
trifluoromethyl,-23,41
acetyl,-14,69
cyclopropyl,-5,73
fluoromethyl,-5,66
H,0,53
(R = H: 163 kJ/mol)